Addition: 6 computed examples (electronic energies, gas phase; relative to separate molecules)

(reaction energy, barrier; kJ/mol)
C=C(C)CN.C=CC(=C)C>>C=C(CN)CC(C)C(=C)C  -77 ± 3  161 ± 3
CC(N)/N=C/F.FC1CC(Cl)=N1>>C[C@@H](N)N[C@H](F)N1C(Cl)=C[C@@H]1F  -33 ± 4  181 ± 4
C[Si](C)(C)/C=C/C=O.S>>C[Si](C)(C)C(S)CC=O  -78 ± 3  196 ± 3
O=C/C=C/CO.c1c[nH]cn1>>OC/C=C/[C@@H](O)[C@@H]1C=NC=N1  17 ± 3  166 ± 3
O=C/C=C\c1ccco1.O=[O+][O-]>>O=C/C(=C\c1ccco1)OOO  -197 ± 2  139 ± 9
C=P.NCC(N)=O>>CPNCC(N)=O  -136 ± 2  121 ± 2